Calculated reaction energies (gas phase, no zero-point energy; relative to separate molecules; ±3 kJ/mol)

C[N:3]=[N+]=[N-:4].N#CCN=[C:1]=[S:2] → C[n:3]1n[n:4][s:2]/[c:1]1=N/CC#N ([3+2] cycloaddition): formed C1-N3, S2-N4; energy change -65 kJ/mol

C[N:3]=[N+]=[N-:4].N#CCN=[C:1]=[S:2] → C[n:3]1n[n:4]/[c:1](=N\CC#N)[s:2]1 ([3+2] cycloaddition): formed C1-N4, S2-N3; energy change -43 kJ/mol

---

CO[CH:4]=[CH2:3].O=C(O)C[CH2:1]N=[C:2]=S → CO[CH:4]([C:2](=S)/N=[CH:1]\CC(=O)O)[CH3:3] (addition): broken C1-H5; formed C2-C4, H5-C3; energy change -32 kJ/mol

CO[CH:4]=[CH2:3].OC([CH2:1]CN=C=S)=[O:2] → CO[CH2:4][CH2:3][O:2]/C(O)=[CH:1]/CN=C=S (addition): broken C1-H5; formed O2-C3, H5-C4; energy change 51 kJ/mol